Ring opening: 6 computed examples (gas phase, electronic energies)

barrier, reaction energy in kcal/mol
- CC1(F)NN1F → C/C(F)=[NH+]\[N-]F: 29.7 ± 0.5, 16.0 ± 0.4
- CC(=N)[C@]1([C@@H](C)O)SN[C@@H]1C → C/C([NH-])=C(\[C@@H](C)O)[C@@H](C)[NH+]=S: 45.6 ± 2.1, 30.3 ± 2.1
- C[C@H](F)[C@@H]1N=CN1F → CC(F)/C=N\C=N\F: 19.4 ± 0.6, -15.6 ± 0.6
- C=C(C)C1NC=C1N → C=C(C)/C=C(/N)C=N: 30.0 ± 0.6, -23.5 ± 0.6
- CC1=C(S)CS1 → C=C(S)C(C)=S: 27.9 ± 0.4, -1.0 ± 0.4
- C=C=CC(=C)N1C=C(C)C1C → C=C=CC(=C)/N=C/C(C)=C/C: 28.6 ± 0.8, -18.9 ± 0.8